[1,2] hydrogen shift: 12 computed examples (electronic energies, gas phase; closed-shell steps only)

(barrier, reaction energy; kJ/mol)
- CC1=C(CCNS)CCC1=O → CC1=C(CC[NH2+][S-])CCC1=O: 174 ± 3, 37 ± 3
- CC1(/C=N/S)CCC1 → CC1(/C=[NH+]/[S-])CCC1: 204 ± 2, 25 ± 2
- Cc1n[nH][nH]c1=N → Cc1[nH]n[nH+]c1[NH-]: 210 ± 2, 30 ± 2
- CC(=O)SS → CC(=O)[SH]=S: 212 ± 2, 112 ± 1
- O=C(P)C(=O)SS → O=C(P)C(=O)[SH]=S: 218 ± 2, 127 ± 2
- BrC1=CCN1 → BrC1=[NH+][CH-]C1: 235 ± 2, 123 ± 2
- ON1CCOC1Cl → [O-][NH+]1CCOC1Cl: 238 ± 2, 117 ± 2
- O=c1[nH]cco1 → O=C1N[C]CO1: 246 ± 2, 141 ± 2
- CCC1C=NNC1 → CCC1[C]NNC1: 313 ± 2, 156 ± 2
- C[C@]12CC[C@H](C=N1)CC2 → C[C@]12CC[C@H]([C]N1)CC2: 332 ± 3, 142 ± 3
- CCN(CC)CC(C)NS → C[CH-][NH+](CC)CC(C)NS: 343 ± 3, 238 ± 3
- Cn1[c-][n+](C)cc1OC(F)(F)F → CN1[C][NH+](C)[C-]=C1OC(F)(F)F: 371 ± 4, 295 ± 4